Calculated reactions, lowest barriers found (gas phase, no zero-point energy; reactants and products apart; closed-shell steps only)

# C/C=C\OC(F)(F)F.O=[O+][O-]
- C[C@@H]1OOO[C@@H]1OC(F)(F)F: Ea = 5.1 ± 1.8 kcal/mol; reaction energy -59.8 ± 2.0 kcal/mol  ([3+2] cycloaddition)

---

# C#N.C/C=C\O
- CC(C=N)C=O: Ea = 23.8 ± 0.4 kcal/mol; reaction energy -16.0 ± 0.4 kcal/mol  (addition)
- C=CC(O)C=N: Ea = 40.2 ± 0.4 kcal/mol; reaction energy -7.0 ± 0.4 kcal/mol  (addition)
- C=NC(C)C=O: Ea = 41.2 ± 0.4 kcal/mol; reaction energy -9.2 ± 0.4 kcal/mol  (addition)
- C=CC(O)N=C: Ea = 45.9 ± 0.4 kcal/mol; reaction energy 0.2 ± 0.4 kcal/mol  (addition)
- C/C=C\OC=N: Ea = 54.2 ± 0.5 kcal/mol; reaction energy -10.5 ± 0.4 kcal/mol  (addition)

---

# C/C=C/B(O)O.CP(C)C
- C.C/C=C/B(O)OP(C)C: Ea = 73.0 ± 0.7 kcal/mol; reaction energy -12.8 ± 0.7 kcal/mol
- C/C=C/B(C)O.CP(C)O: Ea = 89.7 ± 0.7 kcal/mol; reaction energy 19.5 ± 0.7 kcal/mol
- C.CP(C)C/C=C/B(O)O: Ea = 101.6 ± 0.7 kcal/mol; reaction energy -2.4 ± 0.7 kcal/mol

---

# [Cl][Al-]([Cl])([Cl])[Cl+]CC1CCC1
- [Cl][Al-]([Cl])([Cl])[Cl+]C1CCCC1: Ea = 26.2 ± 0.7 kcal/mol; reaction energy -19.1 ± 0.7 kcal/mol

---

# C=C1[C@@H](C)C(OC)[C@@H]1C
- CO[C@@H]1[C@H](C)[C@H]2C[C@]21C: Ea = 72.5 ± 2.0 kcal/mol; reaction energy 8.2 ± 0.4 kcal/mol
- C#C[C@@H](C)[C@@H](CC)OC: Ea = 103.4 ± 0.4 kcal/mol; reaction energy 10.4 ± 0.4 kcal/mol
- C=C(OC)C(C)/C=C\C: Ea = 104.7 ± 0.4 kcal/mol; reaction energy -6.1 ± 0.4 kcal/mol

---

# C=CC.[N-]=[N+]=N
- CC1CN=NN1: Ea = 21.2 ± 0.4 kcal/mol; reaction energy -25.6 ± 0.4 kcal/mol  ([3+2] cycloaddition)
- CC1CNN=N1: Ea = 21.2 ± 0.4 kcal/mol; reaction energy -25.3 ± 0.4 kcal/mol  ([3+2] cycloaddition)
- CC(C)N=[N+]=[N-]: Ea = 23.4 ± 0.4 kcal/mol; reaction energy -21.6 ± 0.4 kcal/mol  (addition)
- CCCN=[N+]=[N-]: Ea = 26.7 ± 0.4 kcal/mol; reaction energy -18.6 ± 0.4 kcal/mol  (addition)
- C=CC[N+](=N)[NH-]: Ea = 48.5 ± 0.4 kcal/mol; reaction energy 9.2 ± 0.4 kcal/mol  (addition)